Loss of acetaldehyde, calculated barrier (gas phase, electronic energies; closed-shell steps only; ±0.6 kcal/mol)

(barrier; kcal/mol)
C[C@H](O)[C@H](C)N(C)F | CC=O.CCN(C)F | 103.3
CC(O)/C(=C\N)NN | CC=O.N/C=C/NN | 93.8
C=CO[C@@H](C)[C@@H](C)[SiH2]Cl | C=CC(C)[SiH2]Cl.CC=O | 43.5
C=C/C(C)=C(/Br)CC(C)O | C=CC(C)C(=C)Br.CC=O | 51.0
C=COC1SC(C)=C=CN1S | CC1=C=C[N+]([S-])=CS1.CC=O | 33.5
C=CO[C@@H](C)[C@@H](C)[SiH2]Cl | C/C=C(/C)[SiH2]Cl.CC=O | 44.2
CON([C@@H](C)S)[C@@H](C)[C@@H](C)O | CC=O.CCN(OC)C(C)S | 88.3
C[C@@H](O)[C@@](C)(C#N)CO | CC(=C=N)CO.CC=O | 52.6
C/C=C(\N)[C@@H](Cl)[C@@H](C)O | CC/C(N)=C/Cl.CC=O | 36.9
C[C@H](O)[C@H](C)N(C)F | CC=O.CNC(C)F | 59.4
CCOC(C)=C=N | CC#CN.CC=O | 52.0
C[C@@H](O)[C@@](C)(C#N)CO | CC(C#N)CO.CC=O | 93.8